Loss of water: 11 computed examples (gas phase, no zero-point energy; reactants and products apart; closed-shell steps only; ±3 kJ/mol)

reaction energy, barrier in kJ/mol
OC=C=C(O)NP | C#CC(=O)NP.O | -17 | 122
C/C=C(/O)C(CN)N(C)O | CC=C=C(CN)N(C)O.O | 106 | 374
C=C(O)[C@@H](CN)C[C@@H](C)NO | C=C(O)C(CN)CC(C)=N.O | -124 | 292
CN(C)C(O)C1=CC1 | CN(C)C=C1C=C1.O | 91 | 263
C=C=C(C)C(=C)OC(C)(O)S | C=C=C(C)C(=C)OC(C)=S.O | 19 | 182
CC(O)(C=N)CCP | CC(=C=N)CCP.O | 95 | 335
C[C@@](N)([C@H](F)[SiH3])[C@@H](O)S | C[C@](N)(C=S)[C@H](F)[SiH3].O | 55 | 158
CC(CNO)CC(=N)F | CC(C=N)CC(=N)F.O | -105 | 266
BOC/C(N)=C(\C=C)NO | BOCC(=N)C(=N)C=C.O | -101 | 97
C[C@@]1(N)P[C@@H]1N.NC(O)(O)CF | C[C@@]1(N)P[C@@H]1N.NC(=O)CF.O | -15 | 89
NC(S)=C=C(O)CF | NC(=S)C#CCF.O | 2 | 136